Substituent effects on [R]CC(=O)OC(C)=O with hydrogen sulfide (addition), calculated (electronic energies, gas phase; relative to separate molecules; lowest routes found; from a machine-learned potential, ±0.7 kcal/mol)

R = propargyl: C#CCCC(=O)OC(C)=O.S → C#CCCC(O)(S)OC(C)=O

R,barrier / kcal/mol,reaction energy / kcal/mol
difluoromethyl,42.5,-5.1
chloro,39.5,-7.7
carbamoyl,40.2,-6.2
acetyl,44.9,-5.4
aminomethyl,41.1,-4.5
propargyl,41.1,-6.0
isopropyl,40.5,-4.5
chloromethyl,39.9,-6.4
methyl,38.9,-6.0
hydroxy,41.7,-5.4
H,40.4,-5.3